Lowest calculated barriers found (gas phase, electronic energies; products apart; closed-shell steps only; from a machine-learned potential)

CON1CC1CC(C)=O
1. CC(=O)CC1C=N1.CO; ΔE -14 ± 3 kJ/mol, Ea = 283 ± 3 kJ/mol  (loss of methanol)
2. C=C(O)CC1CN1OC; ΔE 50 ± 3 kJ/mol, Ea = 292 ± 3 kJ/mol  ([1,3] hydrogen shift)

NN1CC1
1. CCN=N; ΔE -80 ± 1 kJ/mol, Ea = 201 ± 9 kJ/mol
2. C1=NC1.N; ΔE 9 ± 1 kJ/mol, Ea = 276 ± 8 kJ/mol  (loss of ammonia)
3. [NH3+]N1[CH-]C1; ΔE 280 ± 1 kJ/mol, Ea = 282 ± 1 kJ/mol  ([1,3] hydrogen shift)
4. N[NH+]1[CH-]C1; ΔE 223 ± 1 kJ/mol, Ea = 289 ± 1 kJ/mol  ([1,2] hydrogen shift)

CN=C=NN(C)C(N)(O)S
1. CN=C=NN(C)C(N)=O.S; ΔE -51 ± 3 kJ/mol, Ea = 58 ± 3 kJ/mol  (loss of hydrogen sulfide)
2. CN=C=NN(C)C(=N)O.S; ΔE 32 ± 3 kJ/mol, Ea = 96 ± 3 kJ/mol  (loss of hydrogen sulfide)
3. CNC#[N+]N(C)C(N)(O)[S-]; ΔE 104 ± 3 kJ/mol, Ea = 113 ± 3 kJ/mol  ([1,6] hydrogen shift)
4. C/N=C\N=[N+](\C)C(N)(O)[S-]; ΔE 78 ± 3 kJ/mol, Ea = 129 ± 3 kJ/mol  ([1,5] hydrogen shift)
5. C=NC(N)(O)S.CNC#N; ΔE -47 ± 3 kJ/mol, Ea = 159 ± 3 kJ/mol